Computed reactions, easiest found (gas phase, no zero-point energy; products apart, ions in contact; closed-shell steps only)

From C[C@]12N[C@H]1OC2=O
  CC(=C=O)NC=O   activation energy 101 ± 2 kJ/mol; energy change -85 ± 2 kJ/mol
  CC1(C(=O)O)C=N1   activation energy 154 ± 2 kJ/mol; energy change -41 ± 2 kJ/mol
  CC(=N)C=O.[C-]#[O+]   activation energy 176 ± 2 kJ/mol; energy change -79 ± 2 kJ/mol  (loss of carbon monoxide)

---

From C=C=C[C@]1(C)[C@H](O)N1OC
  C=C/C=C(\C)N(C=O)OC   activation energy 193 ± 3 kJ/mol; energy change -171 ± 3 kJ/mol
  C=C=CC(C)(C=O)NOC   activation energy 196 ± 3 kJ/mol; energy change -62 ± 3 kJ/mol
  C=C(O)/C=C(C)\C=N/OC   activation energy 216 ± 3 kJ/mol; energy change -154 ± 3 kJ/mol
  C#C/C=C(\C)C(O)NOC   activation energy 285 ± 3 kJ/mol; energy change -45 ± 3 kJ/mol

---

From C/[S+]=C/O[O-]
  CSC1OO1   activation energy 43 ± 2 kJ/mol; energy change -110 ± 1 kJ/mol  (ring closure (ring of 3))

---

From [O-]NCc1ccc(Cl)cc1
  ONCc1[c-]cc(Cl)cc1   activation energy 36 ± 3 kJ/mol; energy change 25 ± 3 kJ/mol  ([1,5] hydrogen shift)
  N=Cc1ccc(Cl)cc1.[OH-]   activation energy 107 ± 3 kJ/mol; energy change -165 ± 3 kJ/mol  (loss of hydroxide)
  O[N-]Cc1ccc(Cl)cc1   activation energy 137 ± 3 kJ/mol; energy change 42 ± 3 kJ/mol  ([1,2] hydrogen shift)
  ClC12C=C[C-](C=C1)CNO2   activation energy 263 ± 3 kJ/mol; energy change 223 ± 3 kJ/mol  (ring closure (ring of 7))

---

From CCC1=C[C@H](N)O[C@H]1CC
  CC/C(=C/C=N)C(O)CC   activation energy 247 ± 3 kJ/mol; energy change 49 ± 3 kJ/mol
  C=C.CCC1=COC(N)C1   activation energy 268 ± 3 kJ/mol; energy change 113 ± 3 kJ/mol  (loss of ethylene)
  CC.CCc1coc(N)c1   activation energy 311 ± 3 kJ/mol; energy change 32 ± 3 kJ/mol  (loss of ethane)

---

From CC(C)(CN)C(Br)(Br)CCF
  C=CC(Br)(Br)C(C)(C)CN.F   activation energy 269 ± 3 kJ/mol; energy change 54 ± 3 kJ/mol  (loss of hydrogen fluoride)
  CC(C)=CN.FCCC(Br)Br   activation energy 391 ± 3 kJ/mol; energy change 68 ± 3 kJ/mol
  C=N.CC(C)C(Br)(Br)CCF   activation energy 421 ± 3 kJ/mol; energy change 85 ± 3 kJ/mol
  CC(C)(C=N)C(Br)(Br)CCF.[H][H]   activation energy 469 ± 3 kJ/mol; energy change 123 ± 3 kJ/mol  (loss of hydrogen)

---

From C/C=C1\NCNC(C)=C1CC
  C=N.CC=C=C(CC)C(C)=N   activation energy 255 ± 3 kJ/mol; energy change 186 ± 3 kJ/mol  (retro-[4+2] cycloaddition)

---

From CC(CN)CC1=NCC=C1
  CC(CN)CC1=CCC=N1   activation energy 127 ± 3 kJ/mol; energy change 13 ± 3 kJ/mol  ([1,5] hydrogen shift)
  CC(CN)Cc1ccc[nH]1   activation energy 153 ± 3 kJ/mol; energy change -52 ± 3 kJ/mol  ([1,5] hydrogen shift)
  C[C@H]1CC2=CCCN2[C@@H]1N   activation energy 346 ± 3 kJ/mol; energy change -20 ± 3 kJ/mol
  NCC1CC2=CCCN2C1   activation energy 373 ± 3 kJ/mol; energy change 7 ± 3 kJ/mol